Calculated reactions (gas phase, no zero-point energy; relative to separate molecules; products apart, ions in contact; closed-shell steps only)

reactant: C/C(N=[CH2:1])=[CH:2]\S.C=C(Cl)[C-:3]1[CH:4]2O[S+:5]12
product: C=C(Cl)[C@:3]12[C@H:2](S)C(C)=N[CH2:1][C@H:4]1O[S:5]2
bonds: broken C4–S5; formed C1–C4, C2–C3
reaction energy: -42.6 ± 0.9 kcal/mol
barrier: 16.8 ± 0.9 kcal/mol

reactant: C=N/[C:1](C)=C/[SH:2].Cl[C:4]([C-]1C2O[S+]12)=[CH2:3]
product: C=N[C@@:1](C)(C=[S:2])[C@:4](Cl)([C-]1C2O[S+]12)[CH3:3]
bonds: broken S2–H5; formed C1–C4, H5–C3
reaction energy: -23.7 ± 0.9 kcal/mol
barrier: 21.1 ± 0.9 kcal/mol

reactant: C=N/[C:1](C)=[CH:2]/S.ClC([C-]1[CH:4]2O[S+:5]12)=[CH2:3]
product: C=N[C@:1]1(C)[C@@H:2](S)[C@@H:4]2O[S:5]C2=C(Cl)[CH2:3]1
bonds: broken C4–S5; formed C1–C3, C2–C4
reaction energy: -34.5 ± 0.9 kcal/mol
barrier: 23.3 ± 0.9 kcal/mol

reactant: C=C(Cl)[C-:3]1[CH:4]2O[S+:5]12.C=N/[C:1](C)=C/[SH:2]
product: C=N[C@:1](C)(C=[S:2])[C@H:4]1O[S:5][C@@H:3]1C(=C)Cl
bonds: broken S2–H6, C4–S5; formed C1–C4, H6–C3
reaction energy: -15.8 ± 0.9 kcal/mol
barrier: 25.9 ± 0.9 kcal/mol

reactant: C=N/[C:1](C)=[CH:2]/S.ClC([C-]1[CH:4]2O[S+:5]12)=[CH2:3]
product: C=N[C@:1]1(C)[C@@H:2](S)[CH2:3]C(Cl)=C2[C@H:4]1O[S:5]2
bonds: broken C4–S5; formed C1–C4, C2–C3
reaction energy: -37.4 ± 0.9 kcal/mol
barrier: 26.8 ± 0.9 kcal/mol


reactant: CCOC(/C=[N:1]/O)=N/[CH3:2]
product: CCO/C(=C/[NH:1]O)N=[CH2:2]
bonds: broken C2–H3; formed N1–H3
reaction energy: 17.4 ± 0.6 kcal/mol
barrier: 42.3 ± 0.6 kcal/mol


reactant: CS[NH:2]N(C)C.S=CC#[CH:1]
product: CS[NH+:2](N(C)C)[CH:1]=C=C[S-]
bonds: formed C1–N2
reaction energy: 12.3 ± 0.7 kcal/mol
barrier: 18.0 ± 0.7 kcal/mol

reactant: C(C=[S:2])#[CH:1].CS[NH:3]N(C)C
product: CS[N:3](N(C)C)[S:2]C=C=[CH2:1]
bonds: broken N3–H4; formed C1–H4, S2–N3
reaction energy: -14.2 ± 0.7 kcal/mol
barrier: 35.1 ± 0.7 kcal/mol

reactant: C(C=[S:2])#[CH:1].CN(C)NS[CH3:3]
product: CN(C)NS[CH2:3][CH:1]=C=C[SH:2]
bonds: broken C3–H4; formed C1–C3, S2–H4
reaction energy: -24.4 ± 0.7 kcal/mol
barrier: 60.4 ± 0.7 kcal/mol


reactant: O=C1CC2=[CH:1][C@@H:2]2[C@:3]1(F)[Cl:4]
product: O=C1C/C(=[CH:1]\[Cl:4])[CH:2]=[C:3]1F
bonds: broken C1–C2, C3–Cl4; formed C1–Cl4
reaction energy: -55.3 ± 0.6 kcal/mol
barrier: 40.4 ± 0.6 kcal/mol

reactant: O=C1[C@@](F)(Cl)[C@H:3]2C=[C:2]2[CH2:1]1
product: O=C1C(F)(Cl)[CH2:3]C=[C:2]=[CH:1]1
bonds: broken C1–H4, C2–C3; formed C3–H4
reaction energy: -11.0 ± 0.6 kcal/mol
barrier: 65.2 ± 2.1 kcal/mol


reactant: C[C@@H]1C(C)(C)C[N:3](C)[C@H:1]1[OH:2]
product: CC(C(C)(C)C[NH:3]C)[CH:1]=[O:2]
bonds: broken C1–N3, O2–H4; formed N3–H4
reaction energy: 11.9 ± 0.7 kcal/mol
barrier: 37.7 ± 0.7 kcal/mol

reactant: CN1CC(C)(C)[C@@H:1](C)[C@@H:2]1[OH:3]
product: CN1CC(C)(C)[C:1](C)=[CH:2]1.[OH2:3]
bonds: broken C1–H4, C2–O3; formed O3–H4
reaction energy: 12.3 ± 0.7 kcal/mol
barrier: 48.4 ± 0.7 kcal/mol

reactant: CC1(C)C[N:2](C)[C@@H](O)[C@@H:1]1C
product: CC1(C)C[NH+:2](C)C(O)[C-:1]1C
bonds: broken C1–H3; formed N2–H3
reaction energy: 63.2 ± 0.7 kcal/mol
barrier: 76.8 ± 0.7 kcal/mol

reactant: CN1CC(C)(C)[C@@H:1](C)[C@@H:2]1[OH:3]
product: CN(CC(C)(C)[CH2:1]C)[CH:2]=[O:3]
bonds: broken C1–C2, O3–H4; formed C1–H4
reaction energy: -6.2 ± 0.7 kcal/mol
barrier: 87.4 ± 0.7 kcal/mol


reactant: CN(S)N[C:1](C)(N)[Cl:2]
product: CN(S)N[C:1](C)=[NH2+].[Cl-:2]
bonds: broken C1–Cl2
reaction energy: -9.5 ± 0.6 kcal/mol
barrier: 2.9 ± 0.6 kcal/mol

reactant: CN(S)[NH:1][C:2](C)([NH2:3])[Cl:4]
product: CN(S)/[N:1]=[C:2](\C)[NH2:3].[ClH:4]
bonds: broken N1–H5, C2–Cl4, N3–H6; formed N3–H5, Cl4–H6
reaction energy: 5.8 ± 0.6 kcal/mol
barrier: 50.9 ± 0.6 kcal/mol

reactant: CN(S)[NH:1][C:2](C)(Cl)[NH2:3]
product: CN(S)[NH2:1].C[C:2](Cl)=[NH:3]
bonds: broken N1–C2, N3–H4; formed N1–H4
reaction energy: 19.0 ± 0.6 kcal/mol
barrier: 65.2 ± 0.6 kcal/mol


reactant: C[SiH2]/C(C=[C:1]=O)=[CH:2]\O
product: C[SiH2]C1=C[C:1](=O)[CH:2]1O
bonds: formed C1–C2
reaction energy: 3.8 ± 0.6 kcal/mol
barrier: 28.8 ± 0.6 kcal/mol

reactant: C[SiH2]/[C:1](C=C=O)=C\[OH:2]
product: C[SiH2][CH:1](C=C=O)C=[O:2]
bonds: broken O2–H3; formed C1–H3
reaction energy: -5.1 ± 0.6 kcal/mol
barrier: 57.2 ± 0.6 kcal/mol

reactant: C[SiH2]/[C:1](C=[C:2]=[O:3])=C\[OH:4]
product: C[SiH2][C:1]1(C=[O:4])C=[C:2]1[OH:3]
bonds: broken O4–H5; formed C1–C2, O3–H5
reaction energy: 33.3 ± 0.6 kcal/mol
barrier: 60.8 ± 0.6 kcal/mol


reactant: CC[C@@H]1[O:1][CH2:2][C@:3]1(F)[Br:4]
product: CC[C@@H]1[O:1][C@:3]1(F)[CH2:2][Br:4]
bonds: broken O1–C2, C3–Br4; formed O1–C3, C2–Br4
reaction energy: -4.7 ± 0.6 kcal/mol
barrier: 56.5 ± 0.7 kcal/mol

reactant: CC[C@@H]1O[CH2:1][C@:2]1(F)[Br:3]
product: CCC1O[CH:1]=[C:2]1F.[BrH:3]
bonds: broken C1–H4, C2–Br3; formed Br3–H4
reaction energy: 30.2 ± 0.6 kcal/mol
barrier: 63.9 ± 0.6 kcal/mol

reactant: C[CH2:1][C@H:2]1[C@@](F)(Br)C[O:3]1
product: C/[CH:1]=[CH:2]/C(F)(Br)C[OH:3]
bonds: broken C1–H4, C2–O3; formed O3–H4
reaction energy: -10.3 ± 0.6 kcal/mol
barrier: 64.5 ± 0.6 kcal/mol

reactant: CC[C@@H:1]1[O:2][CH2:3][C@:4]1(F)Br
product: CC[CH:1]=[O:2].F[C:4](Br)=[CH2:3]
bonds: broken C1–C4, O2–C3
reaction energy: 9.1 ± 0.6 kcal/mol
barrier: 73.4 ± 0.6 kcal/mol

reactant: CC[C@@H:1]1OC[C@@:2]1(Br)[F:3]
product: CC[C:1]1=[C:2](Br)CO1.[FH:3]
bonds: broken C1–H4, C2–F3; formed F3–H4
reaction energy: 16.6 ± 0.6 kcal/mol
barrier: 74.1 ± 0.6 kcal/mol

reactant: CC[C@@H]1O[CH2:1][C@@:2]1(Br)[F:3]
product: CCC1O[CH:1]=[C:2]1Br.[FH:3]
bonds: broken C1–H4, C2–F3; formed F3–H4
reaction energy: 18.7 ± 0.6 kcal/mol
barrier: 74.7 ± 0.6 kcal/mol


reactant: CC/C([CH3:1])=[CH:2]/F.CCOC[N:3]=[O:4]
product: CCOC[N:3]([CH:2](F)C(CC)=[CH2:1])[OH:4]
bonds: broken C1–H5; formed C2–N3, H5–O4
reaction energy: -25.5 ± 0.8 kcal/mol
barrier: 32.9 ± 0.8 kcal/mol

reactant: CC/[C:1](C)=[CH:2]/F.CCO[CH2:3][N:4]=O
product: CCO[CH2:3][C@@H:2](F)[C@:1](C)(CC)[N:4]=O
bonds: broken C3–N4; formed C1–N4, C2–C3
reaction energy: -24.3 ± 0.8 kcal/mol
barrier: 50.2 ± 0.8 kcal/mol


reactant: C[C:1](=[O:2])[C:3](F)([NH2:4])[Cl:5]
product: C[C:1]([OH:2])([C:3](F)=[NH:4])[Cl:5]
bonds: broken C3–Cl5, N4–H6; formed C1–Cl5, O2–H6
reaction energy: 3.0 ± 0.5 kcal/mol
barrier: 29.3 ± 0.5 kcal/mol

reactant: CC(=O)[C:1](F)([NH2:2])[Cl:3]
product: CC(=O)[C:1](F)=[NH:2].[ClH:3]
bonds: broken C1–Cl3, N2–H4; formed Cl3–H4
reaction energy: 13.5 ± 0.5 kcal/mol
barrier: 36.2 ± 0.5 kcal/mol

reactant: CC(=O)[C:1](Cl)([NH2:2])[F:3]
product: CC(=O)[C:1](Cl)=[NH:2].[FH:3]
bonds: broken C1–F3, N2–H4; formed F3–H4
reaction energy: 12.3 ± 0.5 kcal/mol
barrier: 53.8 ± 0.5 kcal/mol

reactant: NC(F)(Cl)C([CH3:1])=[O:2]
product: NC(F)(Cl)C(=[CH2:1])[OH:2]
bonds: broken C1–H3; formed O2–H3
reaction energy: 11.8 ± 0.5 kcal/mol
barrier: 73.7 ± 0.5 kcal/mol


reactant: FC([O:3][CH2:2][CH3:1])=[NH:4]
product: FC(=[O:3])[NH2:4].[CH2:1]=[CH2:2]
bonds: broken C1–H5, C2–O3; formed N4–H5
reaction energy: 0.6 ± 0.4 kcal/mol
barrier: 43.1 ± 0.4 kcal/mol

reactant: C[CH2:1][O:2]C(F)=[NH:3]
product: C[CH2:1][NH:3]C(F)=[O:2]
bonds: broken C1–O2; formed C1–N3
reaction energy: -21.6 ± 0.4 kcal/mol
barrier: 57.7 ± 0.4 kcal/mol

reactant: CCO[C:1](=[NH:2])[F:3]
product: CCO[C:1]#[N:2].[FH:3]
bonds: broken C1–F3, N2–H4; formed F3–H4
reaction energy: 20.6 ± 0.4 kcal/mol
barrier: 63.7 ± 0.4 kcal/mol

reactant: N=[C:4]([O:3][CH2:2][CH3:1])[F:5]
product: N=[C:4]=[O:3].[CH2:1]=[CH2:2].[FH:5]
bonds: broken C1–H6, C2–O3, C4–F5; formed F5–H6
reaction energy: 16.0 ± 0.4 kcal/mol
barrier: 65.4 ± 0.4 kcal/mol

reactant: CC[O:1][C:2](F)=[NH:3]
product: CC[OH:1].F[C:2]#[N:3]
bonds: broken O1–C2, N3–H4; formed O1–H4
reaction energy: 39.4 ± 0.4 kcal/mol
barrier: 77.5 ± 0.5 kcal/mol


reactant: C/[CH:1]=C/[S:2][CH2:3]C1=[C:4](F)C1N
product: C[C@@H:1](C=[S:2])[C@@:4]1(F)C(=[CH2:3])[C@@H]1N
bonds: broken S2–C3; formed C1–C4
reaction energy: -15.3 ± 0.7 kcal/mol
barrier: 25.6 ± 0.7 kcal/mol

reactant: C/[CH:1]=C/[S:2][CH2:3]C1=[C:4](F)C1N
product: C[C@H:1](C=[S:2])[C@@:4]1(F)C(=[CH2:3])[C@@H]1N
bonds: broken S2–C3; formed C1–C4
reaction energy: -15.1 ± 0.7 kcal/mol
barrier: 25.6 ± 0.7 kcal/mol

reactant: C/C=C/SCC1=[C:1](F)[CH:2]1N
product: C/C=C/SC/C([C:1]F)=[CH:2]/N
bonds: broken C1–C2
reaction energy: 0.0 ± 0.7 kcal/mol
barrier: 26.5 ± 0.7 kcal/mol

reactant: C/[CH:1]=[CH:2]/SC[C:3]1=C(F)[CH:4]1N
product: C[CH2:1][C@H:2]1SC[C@:3]12C(F)=[C:4]2N
bonds: broken C4–H5; formed C1–H5, C2–C3
reaction energy: -6.5 ± 0.7 kcal/mol
barrier: 44.1 ± 0.7 kcal/mol